Loss of formaldehyde: 15 computed examples (gas phase, no zero-point energy; products apart; closed-shell steps only; machine-learned potential)

(barrier, reaction energy; kcal/mol)
C/C(O)=C(\N)OCO>>C=O.CC(O)C(N)=O  26.7 ± 0.6  -11.3 ± 0.6
OCS/C(O)=C/Cl>>C=O.OC(=S)CCl  30.1 ± 0.5  9.0 ± 0.5
CONS/C(C)=C(/C)N>>C/C(N)=C(\C)SN.C=O  40.2 ± 2.1  -21.4 ± 0.6
C#CC(O)(/N=C/C)OC>>C#C/C(O)=N\CC.C=O  42.5 ± 0.6  7.5 ± 0.6
C=CC(C#CO)OC>>C/C=C\C#CO.C=O  46.4 ± 0.3  3.3 ± 0.3
C#CC(O)(/N=C/C)OC>>C#C/C(O)=N/CC.C=O  46.6 ± 0.7  11.9 ± 0.6
O=CNNCO>>C=O.NNC=O  47.8 ± 0.4  17.9 ± 0.4
C=C(CCO)C(O)Cl>>C=C(C)C(O)Cl.C=O  49.3 ± 0.6  21.3 ± 0.6
C=N[C@@H](CO)[C@H](C)N>>C/N=C/C(C)N.C=O  50.2 ± 0.6  19.0 ± 0.6
CCN=C=C(C)CO>>C=O.CC=C=NCC  63.5 ± 0.6  20.5 ± 0.6
COC(=N)/C(C#N)=C\N>>C=O.N#CC(=C=N)CN  82.1 ± 0.6  46.5 ± 0.6
C/C=C1\CC=NN1C=O>>C/C=C1\C=CN=N1.C=O  83.9 ± 0.6  39.8 ± 0.6
O=C(CCCO)Cc1cccs1>>C=O.CCC(=O)Cc1cccs1  93.8 ± 0.8  18.4 ± 0.8
O=C(CCCO)CC1CC1>>C=O.CCC(=O)CC1CC1  95.1 ± 0.4  20.0 ± 0.4
CP(C)CC(=O)CCCO>>C=O.CCC(=O)CP(C)C  96.7 ± 0.7  20.4 ± 0.7